Calculated reaction energies (gas phase, no zero-point energy; reactants and products apart; closed-shell steps only; machine-learned potential, ±2 kJ/mol)

reaction, reaction energy (kJ/mol)
NC12C=C(CS1)NC2>>NC1=CC2(CS2)NC1,-247
NC12C=C(CS1)NC2>>NC12CN=C(CS1)C2,-108
O=C1C=CSC1.OC1=C2NC12Cl>>O=C1CSC[C@@H]1[C@]12N[C@@]1(Cl)C2=O,-179
O=C1C=CSC1.OC1=C2NC12Cl>>[C-]#[N+]/C(Cl)=C(/O)OC1C=CSC1,-240
O=C1C=CSC1.OC1=C2NC12Cl>>O=C1CS[C@@H](OC2=C3N[C@]32Cl)C1,-35
CO[C@@]1(CCBr)C[C@@H]1C>>C/C=C/C(CCBr)OC,-31
CO[C@@]1(CCBr)C[C@@H]1C>>CO/C(=C\CBr)C(C)C,-35
CO[C@@]1(CCBr)C[C@@H]1C>>CCC/C(=C/CBr)OC,-35
C[C@@H]1[C@H]2CC[C@@H](S)[C@@H]1C2>>CCC1CC=C(S)CC1,-47
C[C@@H]1[C@H]2CC[C@@H](S)[C@@H]1C2>>C[C@@H]1CCC(S)=C[C@@H]1C,-49
C[C@@H]1[C@H]2CC[C@@H](S)[C@@H]1C2>>CC[C@H]1C[C@@H](C=S)[C@@H]1C,48
C=COC(S)=C=CC>>CC=C=C=S.CC=O,-3
C=COC(S)=C=CC>>CC(C#CS)CC=O,-78
C=COC(S)=C=CC>>C=COC(=S)/C=C/C,-134
C=COC(S)=C=CC>>C=CO.CC=C=C=S,35
C=COC(S)=C=CC>>CC#C[C@@]1(S)O[C@H]1C,-10
C/C(Cl)=C(\CO)CS>>C[C@@H](Cl)[C@]1(CO)CS1,-23
C/C(Cl)=C(\CO)CS>>C=C=C(CO)CS.Cl,131
C/C(Cl)=C(\CO)CS>>C=C(Cl)C(=C)CS.O,52
C/C(Cl)=C(\CO)CS>>C=C(CS)C(C)(O)Cl,-16
C/C(Cl)=C(\CO)CS>>C=C(Cl)C(=C)CO.S,88
C/C(Cl)=C(\CO)CS>>C[C@@H](Cl)[C@@]1(CS)CO1,41